Calculated reaction energies (gas phase, no zero-point energy; ±2 kJ/mol)

Start: CC1(N)CC=CC=N1
1. CC1=NC=CC(N)C1; reaction energy +6 kJ/mol
2. CC1(N)C=CC=CN1; reaction energy -5 kJ/mol
3. CC(=N)C/C=C\C=N; reaction energy +58 kJ/mol
4. CC1C=CN=C(N)C1; reaction energy -41 kJ/mol
5. C[C@]1(N)[C@@H]2CC=CN21; reaction energy +88 kJ/mol
6. C[C@]12C[C@H](CC=N1)N2; reaction energy +57 kJ/mol
Start: C=C(N)C1NS1
1. C=C(N)/C=[NH+]/[S-]; reaction energy -4 kJ/mol
2. C=C(N)/C=[NH+]\[S-]; reaction energy -14 kJ/mol
3. C[C@]1(N)[C@@H]2SN21; reaction energy +80 kJ/mol
4. C=C(N)[CH-][S+]=N; reaction energy +47 kJ/mol
5. CC(=N)C1NS1; reaction energy -10 kJ/mol